Computed activation energies (electronic energies, gas phase; from a machine-learned potential)

# CC1=C(O)OCOC1
→ C=C(C)C(=O)O.C=O: Ea = 28.1 ± 0.3 kcal/mol  (retro-[4+2] cycloaddition)
→ CC(=C=O)COCO: Ea = 50.5 ± 0.3 kcal/mol
→ CC1COCOC1=O: Ea = 56.1 ± 0.3 kcal/mol  ([1,3] hydrogen shift)
→ C=O.CC1=C(O)OC1: Ea = 82.8 ± 0.3 kcal/mol  (loss of formaldehyde)


# CC[C@@]1([C@@H](C)Br)NCCO1
→ Br.C=CC1(CC)NCCO1: Ea = 52.8 ± 0.7 kcal/mol  (loss of hydrogen bromide)
→ CC/C(NCCO)=C(\C)Br: Ea = 54.3 ± 0.7 kcal/mol
→ CC/C(=N/CCO)C(C)Br: Ea = 58.8 ± 0.7 kcal/mol
→ CCC1([C-](C)Br)[NH2+]CCO1: Ea = 71.8 ± 0.7 kcal/mol  ([1,3] hydrogen shift)
→ C/C=C(\NCCO)C(C)Br: Ea = 73.3 ± 0.7 kcal/mol
→ C=CN[C@@](O)(CC)[C@@H](C)Br: Ea = 86.8 ± 0.7 kcal/mol
→ CC.CC(Br)C1=NCCO1: Ea = 94.3 ± 0.7 kcal/mol  (loss of ethane)